Computed reactions and their energies (gas phase, electronic energies; reactants and products apart; ±0.6 kcal/mol)

{
  "reactant": "C[Si]1(S)CCC1.S=C1NCSS1",
  "reactions_kcal_mol": [
    {
      "product": "CCC[Si](C)(S)N1CSSC1=S",
      "reaction_energy": -44
    },
    {
      "product": "C[Si]1(SC(=S)NCSS)CCC1",
      "reaction_energy": -10
    }
  ]
}


{
  "reactant": "C#CNC(=S)C(N)(F)Cl",
  "reactions_kcal_mol": [
    {
      "product": "C#CNC(=S)C(=N)F.Cl",
      "reaction_energy": 9,
      "type": "loss of hydrogen chloride"
    },
    {
      "product": "C#C/N=C(\\[S-])C(=[NH2+])Cl.F",
      "reaction_energy": 24,
      "type": "loss of hydrogen fluoride"
    },
    {
      "product": "C#CNC(S)(Cl)C(=N)F",
      "reaction_energy": 13
    },
    {
      "product": "C#CNC(=S)C(=N)Cl.F",
      "reaction_energy": 8,
      "type": "loss of hydrogen fluoride"
    },
    {
      "product": "C#CSC(=N)C(N)(F)Cl",
      "reaction_energy": 4,
      "type": "[1,3] shift of a group"
    }
  ]
}


{
  "reactant": "C=C(N)CN.CC(=O)CP",
  "reactions_kcal_mol": [
    {
      "product": "CC(O)(CP)CC(=N)CN",
      "reaction_energy": -13,
      "type": "addition"
    },
    {
      "product": "C=C(CP)OCC(N)CN",
      "reaction_energy": 4,
      "type": "addition"
    }
  ]
}